Isomers, calculated energies in kJ/mol (gas phase, no zero-point energy; best shapes found; ±3 kJ/mol)

C[C@]12C=C[C@@H](F)[C@H](O1)[C@H](Cl)N2  0
CC1=CC[C@@H](F)[C@@H](C(=N)Cl)O1  7
C=C1O[C@H]2[C@H](F)C[C@@H]1[C@]2(N)Cl  12

---

C[C@@]12CN[C@@](Cl)(C=N1)C2  0
C=C1CNC(Cl)(C=N)C1  33
C=C(C)C/N=C(/Cl)C=N  93
C[C@@]12CN1[C@@](Cl)(C=N)C2  139

---

C[C@@H]1NCC[C@H](O)[C@H]1[SiH3]  0
CCN[C@@H](C)[C@H]([SiH3])C=O  33
C/C=N/CCC(O)C[SiH3]  50
CC(C[SiH3])NCCC=O  51
C=N[C@@H](C)[C@H]([SiH3])[C@H](C)O  73
C[C@@H]1[NH2+]C[CH-][C@H](O)[C@H]1[SiH3]  275

---

CC[C@@]1(C)N=C(N)[C@H](P)O1  0
CCC1=N[C@@H](N)[C@H](O)PC1  21
CC/C(C)=N/C(N)=C(/O)P  77
C=C(CC)/N=C(/N)C(O)P  83
CC/C(CO)=N/C(N)=C\P  92

---

ClC1CCOCO1  0
ClCC1COCO1  24
OCOC/C=C/Cl  67

---

C[C@@H]1OC(=O)[C@@H](N)CS1  0
C=C(N)C(=O)OC(C)S  20
CC(=O)SCC(N)C=O  27
C=CSCC(N)C(=O)O  28
C=COC(=O)C(N)CS  59
C[C@@H]1O[C@@]2(O)N[C@H]2CS1  123
CC(O)SCC(N)=C=O  126

---

COCC(C)/N=C/F  0
C[C@@H]1COC[C@@H]1NF  138
COCC(C)/C=N/F  159
COC/C(C)=C\NF  209

---

CSC1=CC(=O)CS1  0
CC(=C=S)C(=O)CS  88
CSC#CC(=O)CS  177
CSC#CC1(O)CS1  223
OC(=C=C1CS1)CS  236
CS[C]C1SCC1=O  276

---

CO/C=C1\C(=O)[C@H]2C[C@@H]1C2  0
COC1=C(C=O)[C@H]2C[C@@H]1C2  41
C1OCC2=C(O1)[C@H]1C[C@@H]2C1  55

---

O=C(F)/N=C/[SiH3]  0
FC1(O[SiH3])C=N1  53
O=N/C(F)=C\[SiH3]  240
F[C@@]12ON1[C@@H]2[SiH3]  349